[1,3] hydrogen shift, calculated barrier (gas phase, no zero-point energy; closed-shell steps only; from a machine-learned potential, ±3 kJ/mol)

(barrier; kJ/mol)
CC(=C=CF)[C@H](Cl)[C@H](N)S>>CC(=C=CF)[C@H](Cl)[C@H]([NH3+])[S-]  136
CC/N=C(/O)Cl>>CCNC(=O)Cl  145
C=C(S)N(C)CCC>>CCCN(C)C(C)=S  161
C=C(S)N1OCOC1(C)F>>CC(=S)N1OCOC1(C)F  189
C/C=C/[C@H](C)[C@H](N)[SiH2]OC>>C/C=C/[C@H](C)[C@H]([NH3+])[SiH-]OC  240
CCC(=O)OC1=NSCC1=O>>CCC(=O)Oc1nscc1O  242
CC(=S)COC(C)C>>C=C(S)COC(C)C  249
O=CC=C=CCl>>OC=C=C=CCl  275
CC(C)/C(N)=N/O>>CC(C)=C(N)NO  284
C=C=C(F)[C@H]1C[C@]1(N)CC>>C=C=C(F)[C@H]1[CH-][C@]1([NH3+])CC  292
CC(=O)N(CCP)NN>>C=C(O)N(CCP)NN  310
CCC1=NNC[SiH]1O>>C/C=C1\NNC[SiH]1O  324
CCOC1(CF)COCC1=O>>CCOC1(CF)COC=C1O  324
CCC1=NNC[SiH]1O>>CC[C@H]1N=NC[Si@H]1O  363
C=CC(=O)OC#CN=N>>C=C=C(O)OC#CN=N  364